Calculated reaction energies (electronic energies, gas phase; relative to separate molecules; ±4 kJ/mol)

reaction, reaction energy (kJ/mol)
C=CN(C)N=S.[C-]#[N+]C[C]N=S>>C=C=NSCC(C#N)N(C)N=S  -168